Calculated barriers (gas phase, electronic energies; relative to separate molecules; closed-shell steps only; from a machine-learned potential)

reaction, barrier (kcal/mol)
OCNC#CC=S -> C=O.N=C=CC=S | 40.2 ± 0.5
OCNC#CC=S -> OCN=C=C=CS | 41.3 ± 0.5
OCNC#CC=S -> OCNC1=C=CS1 | 50.2 ± 0.5
OCNC#CC=S -> C=NC#CC=S.O | 55.5 ± 0.5
OCNC#CC=S -> C=O.NC#CC=S | 56.1 ± 0.5
Br.COC(=O)/C=C/c1ccc(F)cc1 -> COC(=O)CC(Br)c1ccc(F)cc1 | 30.6 ± 1.0
Br.COC(=O)/C=C/c1ccc(F)cc1 -> COC(=O)C(Br)Cc1ccc(F)cc1 | 43.5 ± 1.0
Br.COC(=O)/C=C/c1ccc(F)cc1 -> COC(=O)/C=C/C1=CC=C(F)C(Br)C1 | 46.3 ± 1.0
C=CO.COC(=O)/C=C\C#N -> COC(=O)/C=C\C(=N)CC=O | 22.8 ± 0.8
C=CO.COC(=O)/C=C\C#N -> COC(=O)C(CC#N)CC=O | 25.3 ± 0.8
C=CO.COC(=O)/C=C\C#N -> COC(=O)[C@@H]1C=C=N[C@@H](O)C1 | 35.0 ± 0.8
C=CO.COC(=O)/C=C\C#N -> COC(=O)[C@@H]1C=C=NC[C@H]1O | 44.4 ± 0.8
C=CO.COC(=O)/C=C\C#N -> COC(=O)C=C=C=NC(C)O | 44.7 ± 0.8
C=CO.COC(=O)/C=C\C#N -> COC(=O)C=C=C=NCCO | 57.3 ± 0.8
C#C[C@@](C)(CC)[Si@H](S)Br -> C=C=C(C)CC.S=[SiH]Br | 26.1 ± 0.6
C#C[C@@](C)(CC)[Si@H](S)Br -> Br.C#CC(C)(CC)[SiH]=S | 47.8 ± 0.6
C#C[C@@](C)(CC)[Si@H](S)Br -> C=C=C(C)CC.[SH+]=[Si-]Br | 48.3 ± 0.6
C#C[C@@](C)(CC)[Si@H](S)Br -> C=C.C=C=C(C)[SiH](S)Br | 55.2 ± 0.6
COC(=O)/C=C/C(C)=O.O=P(O)(O)O -> COC(=O)C(/C=C(/C)O)OP(=O)(O)O | 20.5 ± 1.0
COC(=O)/C=C/C(C)=O.O=P(O)(O)O -> COC(=O)C(CC(C)=O)OP(=O)(O)O | 50.8 ± 1.0
C#CCN(C)CNCC -> CCN1C=CCN(C)C1 | 78.3 ± 0.6